Calculated barriers for different R in [R]c1ccccn1 with dimethylborane (addition) (electronic energies, gas phase; relative to separate molecules; lowest routes found; ±0.8 kcal/mol)

R = silyl: CBC.[SiH3]c1ccccn1 → CB(C)C1C=CCC([SiH3])=N1

barrier, kcal/mol
CBC.OB(O)c1ccccn1 → CB(C)C1C=CCC(B(O)O)=N1: 37.9
CBC.[SiH3]c1ccccn1 → CB(C)C1C=CCC([SiH3])=N1: 37.9
CBC.c1ccc(-c2cccs2)nc1 → CB(C)C1C=CCC(c2cccs2)=N1: 38.1
CBC.c1ccc(C2CO2)nc1 → CB(C)[C@@H]1C=CCC([C@H]2CO2)=N1: 38.6
CBC.N#Cc1ccccn1 → CB(C)C1C=CCC(C#N)=N1: 39.0
CBC.CCc1ccccn1 → CCC1=NC(B(C)C)C=CC1: 39.2
C#CCc1ccccn1.CBC → C#CCC1=NC(B(C)C)C=CC1: 39.5
CBC.Oc1ccccn1 → CB(C)C1C=CCC(O)=N1: 40.0
CBC.O=C(O)c1ccccn1 → CB(C)C1C=CCC(C(=O)O)=N1: 41.9